Lowest calculated barriers found (gas phase, no zero-point energy; products apart; closed-shell steps only; ±0.6 kcal/mol)

From CCN(S)C(C)CNC
1. C=C.CNCC(C)NS; ΔE 23.9 kcal/mol, barrier 76.5 kcal/mol  (loss of ethylene)